Computed reactions, easiest found (gas phase, electronic energies; relative to separate molecules; machine-learned potential, ±0.04 eV)

reaction, barrier, reaction energy (eV)
CC1CC=C1O.OC/C(Br)=C/Br -> C[C@H]1C[C@H]([C@H](Br)[C@@H](Br)CO)C1=O | 1.18 | -1.95
CC1CC=C1O.OC/C(Br)=C/Br -> C[C@H]1C[C@H]([C@@H](Br)/C(Br)=C\O)[C@H]1O | 1.50 | -1.34